Isomers, calculated energies in kcal/mol (gas phase, no zero-point energy; best shapes found)

| isomer | energy |
|---|---|
| C=C(NB(C)O)PO | 0.0 |
| CB1NOCC1PO | 62.4 ± 0.6 |
| CB(NO)/C(C)=P\O | 63.0 ± 0.6 |
| CB(NO)/C(C)=[PH+]/[O-] | 70.1 ± 0.6 |
| C=C(PO)B(C)NO | 70.7 ± 0.6 |
| C=CP(=[OH+])=[B-](C)NO | 71.7 ± 0.6 |

---

| isomer | energy |
|---|---|
| C/C(O)=C(C)/C=N/S | 0.0 |
| CC(=O)C1(C)CN1S | 17.9 ± 2.1 |
| C/C(O)=C(\C)CN=S | 26.2 ± 2.1 |
| C=C(O)C1(C)CN1S | 27.6 ± 2.1 |
| C=C(CN[S-])C(C)=[OH+] | 38.4 ± 2.1 |

---

| isomer | energy |
|---|---|
| CC1(C)C[SiH2]CC[SiH2]1 | 0.0 |
| CC1(C)C[SiH2]CC1[SiH3] | 9.9 ± 0.6 |
| C=C(C)C([SiH3])C[SiH2]C | 22.1 ± 0.6 |
| C=C(C)C[SiH2]CC[SiH3] | 22.5 ± 0.6 |
| CC(C)(C)C([SiH3])C=[SiH2] | 50.3 ± 0.6 |
| CC([SiH3])C(C)(C)C=[SiH2] | 52.4 ± 0.6 |

---

| isomer | energy |
|---|---|
| CC1CN=CN=C1N | 0.0 |
| CN1C=CC(N)=NC1 | 10.6 ± 0.6 |
| CN1C=NC(N)=CC1 | 12.3 ± 0.6 |
| C=C/C(N)=N\C=N\C | 24.0 ± 0.6 |
| NC1=NC2CN2CC1 | 24.7 ± 0.6 |
| CN1[C@H]2CC(N)=N[C@H]21 | 25.2 ± 0.6 |
| CN1C=[NH+]C([NH-])=CC1 | 44.4 ± 0.6 |

---

| isomer | energy |
|---|---|
| CCC(=O)C(C)(CC=O)NC | 0.0 |
| CC[C@]1(O)OC=C[C@]1(C)NC | 4.3 ± 0.8 |
| CCC(=O)C(C)(/C=C\O)NC | 5.3 ± 0.8 |
| CCC(=O)[C@]1(C)[C@H](CO)N1C | 16.2 ± 0.8 |

---

| isomer | energy |
|---|---|
| C=CC(=O)OPC | 0.0 |
| O=C1CCOPC1 | 1.5 ± 0.5 |
| CP1OCC1C=O | 15.9 ± 0.5 |
| CPOCC=C=O | 22.7 ± 0.5 |

---

| isomer | energy |
|---|---|
| COCC1=NCCC1 | 0.0 |
| C1CNC2(C1)COC2 | 11.5 ± 0.6 |
| CCCN=C1COC1 | 21.3 ± 0.6 |
| COC[C-]1CCC=[NH+]1 | 38.0 ± 0.6 |
| [CH-]1OCC12CCC[NH2+]2 | 82.5 ± 0.6 |
| [CH-]1C[NH2+]C2(C1)COC2 | 84.0 ± 0.6 |

---

| isomer | energy |
|---|---|
| C=C/C=C/C=O | 0.0 |
| CC=C=CC=O | 11.3 ± 0.2 |
| CC#C/C=C\O | 14.7 ± 0.2 |

---

| isomer | energy |
|---|---|
| C=C=C(S)/C=C/C | 0.0 |
| C=C1S/C1=C/CC | 1.4 ± 0.5 |
| CC#CS/C=C/C | 3.0 ± 0.5 |
| C=C=C1SC1CC | 6.8 ± 0.5 |
| C=C=C=C(S)CC | 8.2 ± 0.5 |
| C=C1C(=S)C1CC | 12.8 ± 0.5 |

---

| isomer | energy |
|---|---|
| C/C=C(\[O-])C(=[NH2+])CC | 0.0 |
| C=C/C(OC)=C(\C)N | 2.2 ± 0.6 |
| C=C(N)/C(=C/C)OC | 4.2 ± 0.6 |
| C=C/C(OC)=C(/C)N | 5.3 ± 0.6 |
| COC1=C(N)CC1C | 11.7 ± 0.6 |
| CCC1(OC)CC1=N | 26.9 ± 0.6 |
| C=[O+][C-](CC)C(=C)N | 47.5 ± 0.6 |